Reactions found by calculation (electronic energies, gas phase; products apart; closed-shell steps only)

reactant: C=[C:1]=C=[C:2](C)[S:3][CH3:4]
product: C=[CH:1]C#[C:2]C.[S:3]=[CH2:4]
bonds: broken C2-S3, C4-H5; formed C1-H5
barrier: 178 ± 2 kJ/mol
reaction energy: 90 ± 2 kJ/mol

reactant: CSC(=C=C=[CH2:1])[CH3:2]
product: CSC(C#C[CH3:1])=[CH2:2]
bonds: broken C2-H3; formed C1-H3
barrier: 252 ± 2 kJ/mol
reaction energy: -26 ± 2 kJ/mol

reactant: CC(=C=C=[CH2:1])S[CH3:2]
product: C[C-](C#C[CH3:1])[S+]=[CH2:2]
bonds: broken C2-H3; formed C1-H3
barrier: 264 ± 2 kJ/mol
reaction energy: 89 ± 2 kJ/mol

reactant: C=C=[C:1]=C(C)[S:2][CH3:3]
product: C=C=[C:1](C(C)=[S:2])[CH3:3]
bonds: broken S2-C3; formed C1-C3
barrier: 297 ± 2 kJ/mol
reaction energy: -59 ± 2 kJ/mol

reactant: C=C=C=[C:1](C)[S:2][CH3:3]
product: C=C=C=[CH:1]C.[S:2]=[CH2:3]
bonds: broken C1-S2, C3-H4; formed C1-H4
barrier: 306 ± 9 kJ/mol
reaction energy: 134 ± 2 kJ/mol

reactant: C#CC=[C:2]=[CH:1]C(=O)[OH:3]
product: C#C/C=[CH:2]\[CH:1]1C(=O)[O:3]1
bonds: broken O3-H4; formed C1-O3, C2-H4
barrier: 243 ± 8 kJ/mol
reaction energy: 58 ± 1 kJ/mol

reactant: OC(C=[C:1]=C[C:3]#[CH:4])=[O:2]
product: OC1=C[C:1]2=C[C:3]2=[CH:4][O:2]1
bonds: formed C1-C3, O2-C4
barrier: 247 ± 2 kJ/mol
reaction energy: 134 ± 2 kJ/mol

reactant: C#CC=C=[CH:1][C:2](=O)[OH:3]
product: C#CC=C=[CH2:1].O=[C:2]=[O:3]
bonds: broken C1-C2, O3-H4; formed C1-H4
barrier: 286 ± 1 kJ/mol
reaction energy: -19 ± 1 kJ/mol